Calculated start, saddle point and product (gas phase, no zero-point energy; machine-learned potential, ±0.5 kcal/mol)

CC1(CNS)CCCN1 → C.SNCC1=NCCC1 (loss of methane)

Reactant (Å):
C -0.8 -0.8 1.1
C -0.1 -0.0 -0.1
C -0.9 1.2 -0.5
N -1.1 2.2 0.6
S -2.6 2.3 1.3
C 0.3 -0.9 -1.2
C 1.6 -1.6 -0.8
C 2.1 -0.7 0.3
N 1.3 0.5 0.3
H -1.8 -1.1 0.7
H -0.9 -0.2 1.9
H -0.2 -1.7 1.3
H -1.9 0.9 -0.9
H -0.4 1.7 -1.3
H -0.7 3.1 0.4
H -3.4 2.7 0.3
H 0.4 -0.3 -2.1
H -0.5 -1.7 -1.4
H 2.3 -1.6 -1.7
H 1.5 -2.6 -0.5
H 2.1 -1.3 1.3
H 3.2 -0.4 0.2
H 1.2 0.9 1.2

Transition state (Å), 66.3 kcal/mol above it:
C -1.5 -0.8 0.7
C 0.1 0.3 -0.4
C -0.7 1.5 -0.8
N -0.6 2.6 0.2
S -1.4 2.1 1.7
C 0.4 -0.9 -1.2
C 1.6 -1.5 -0.5
C 1.8 -0.7 0.8
N 1.1 0.5 0.5
H -2.2 -0.9 -0.1
H -2.2 -0.8 1.6
H -0.8 -1.6 0.8
H -1.7 1.2 -1.1
H -0.2 1.9 -1.7
H -1.1 3.4 -0.2
H -1.3 0.5 1.2
H 0.7 -0.5 -2.2
H -0.5 -1.5 -1.4
H 2.5 -1.5 -1.1
H 1.3 -2.6 -0.2
H 1.4 -1.2 1.7
H 2.9 -0.5 1.0
H 1.0 1.3 1.1

Product (Å), at 8.5 kcal/mol:
C -2.0 -1.5 1.2
C 0.5 0.6 -0.5
C -0.4 1.8 -0.9
N -0.3 2.9 -0.0
S -1.1 2.7 1.5
C 0.5 -0.6 -1.4
C 1.7 -1.4 -0.8
C 1.9 -0.7 0.6
N 1.2 0.6 0.5
H -2.5 -1.6 0.3
H -2.6 -1.8 2.0
H -1.1 -2.2 1.2
H -1.4 1.4 -1.1
H -0.0 2.1 -1.9
H -0.6 3.7 -0.4
H -1.6 -0.5 1.3
H 0.6 -0.4 -2.4
H -0.4 -1.2 -1.2
H 2.6 -1.2 -1.4
H 1.5 -2.5 -0.7
H 1.4 -1.3 1.4
H 2.9 -0.6 0.9
H -0.1 2.3 2.2

Bond lengths, start to saddle to product (Å; atoms in order): C1–C2 1.53, 2.25, 3.70; S5–H16 1.35, 1.63, 3.22; N9–H23 1.01, 1.01, 2.72; C1–H16 4.43, 1.40, 1.09; S5–H23 4.04, 2.59, 1.34


CC(=O)N(N)P → C/C(=N\N)OP ([1,3] shift of a group)

Reactant (Å):
C 0.1 -0.4 1.9
C 0.2 0.7 0.9
O 0.3 1.8 1.2
N -0.0 0.3 -0.4
N -0.2 -1.1 -0.7
P 0.0 1.5 -1.7
H 0.9 -1.2 1.7
H 0.3 0.0 2.9
H -0.8 -0.9 1.9
H 0.5 -1.4 -1.4
H -1.1 -1.2 -1.2
H 0.9 0.8 -2.5
H -1.1 1.0 -2.4

Transition state (Å), 25.6 kcal/mol above it:
C 0.1 -0.4 1.9
C 0.1 0.3 0.6
O 0.4 1.5 0.5
N -0.1 -0.2 -0.6
N -0.6 -1.5 -0.8
P -0.0 1.7 -1.4
H -0.0 -1.5 1.7
H 0.9 -0.2 2.5
H -0.8 -0.0 2.4
H -0.1 -1.9 -1.6
H -1.6 -1.4 -1.1
H 1.0 2.6 -1.4
H 0.6 1.0 -2.5

Product (Å), at 7.6 kcal/mol:
C -0.1 -0.3 1.6
C 0.1 0.1 0.2
O 0.5 1.4 0.1
N -0.2 -0.5 -0.8
N -0.7 -1.8 -0.7
P 0.4 2.1 -1.4
H 0.1 -1.4 1.7
H 0.6 0.2 2.3
H -1.1 -0.2 2.0
H -1.0 -2.1 -1.6
H -1.5 -1.8 -0.0
H 1.2 3.2 -1.1
H 1.5 1.4 -2.1

Bond lengths, start to saddle to product (Å; atoms in order): N4–P6 1.73, 2.04, 2.72; O3–P6 2.89, 1.93, 1.68